Calculated reaction energies (gas phase, electronic energies; reactants and products apart; closed-shell steps only; from a machine-learned potential)

product, reaction energy (kcal/mol)

From CCC#CCC(C)(C)C(C)O
CC/C=C1\CC(C)(C)C(C)O1	-25.0 ± 0.5
C=C(C)C(C)O.C=C=CCC	27.1 ± 0.5
C.CCC#CCC(C)(C)C=O	11.0 ± 0.4  (loss of methane)
CC=O.CCC#CCC(C)C	15.0 ± 0.4  (loss of acetaldehyde)

---

From C=CN1C[SiH2]N1C([SiH3])=C=N
C=CN([SiH3])C[SiH2]N=C=C=N	-19.7 ± 0.7
C=CN(C[SiH3])/N=C(\[SiH3])C#N	-10.6 ± 0.7
C=CN1C[SiH2]N1C1([SiH3])C=N1	16.5 ± 0.7

---

From COCCC1ON1C
CNC(=O)CCOC	-69.1 ± 0.6
C=NC(O)CCOC	-42.0 ± 0.6
COC/C=C/N(C)O	-4.2 ± 0.6

---

From NC(CO)NC=O
N=CCO.N=CO	29.5 ± 0.5
[NH3+]C(CO)/N=C\[O-]	33.6 ± 0.5  ([1,3] hydrogen shift)
N[C@H]1CO[C@H](O)N1	10.6 ± 0.5
N/C=C\O.N=CO	29.9 ± 0.5
NC(CO)/N=C/O	12.0 ± 0.5  ([1,3] hydrogen shift)
OC[C@@H]1N[C@@H](O)N1	30.1 ± 0.5

---

From CCC1(C(=O)OC)OCO[SiH2]1
CCC(=C=O)OCO[SiH2]OC	11.2 ± 0.8
C/C=C(\[SiH2]OCO)C(=O)OC	-2.3 ± 0.8
C=[O+][SiH-]C(O)(CC)C(=O)OC	63.3 ± 0.8
CCC1=[SiH]OCO1.COC=O	56.1 ± 0.8

---

From CCC(C)(S)C(C)=S
CC[C@]1(C)S[C@]1(C)S	-0.2 ± 0.6
C=C(S)C(C)(S)CC	3.3 ± 0.6  ([1,3] hydrogen shift)
C=C(CC)C(C)=S.S	17.8 ± 0.6  (loss of hydrogen sulfide)
C.CCC1(C)SC1=S	15.3 ± 0.6  (loss of methane)
CC.CC(=S)C(C)=S	18.4 ± 0.6  (loss of ethane)
CC=S.CCC(C)=S	21.8 ± 0.6
CCC(CS)C(C)=S	0.9 ± 0.6

---

From CC1CC(/C=C/N)=C(O)NO1
CC1C/C(=C/CN)C(=O)NO1	-11.4 ± 0.8  ([1,5] hydrogen shift)
C[C@H]1C[C@@]2(C[C@@H]2N)C(=O)NO1	-10.0 ± 0.8

---

From C=C=C(C#CC)CO
C=O.CC#CC#CC	13.6 ± 0.3  (loss of formaldehyde)
C=C=C=C=CC.C=O	25.7 ± 0.3  (loss of formaldehyde)
C=C=C1C(C)=C1CO	22.9 ± 0.3
C#CC(=C)C#CC.O	12.1 ± 0.3  (loss of water)
C=CC1(C#CC)CO1	0.8 ± 0.3
CC#CC1=C(C)OC1	-7.5 ± 0.3
C=C=C1CO/C1=C/C	-3.0 ± 0.3
C=C=CC#CC.C=O	20.3 ± 0.3  (loss of formaldehyde)
C=CC1=C=C(C)OC1	6.0 ± 0.4

---

From C=CC1=CNC1.FC1C=CN=C1
C=C[C@]12CN[C@H]1[C@H]1N=C[C@@H]2[C@@H]1F	-36.9 ± 0.8  ([4+2] cycloaddition)
F[C@H]1[C@H]2N=C[C@@H]1C[C@@H]2C1=CNC1	-35.0 ± 0.8  ([4+2] cycloaddition)
F[C@H]1C=N[C@@H]2CC=C3CN[C@@H]3[C@H]12	-45.8 ± 0.8  ([4+2] cycloaddition)
C=C[C@]1([C@@H]2NC=C[C@H]2F)C=NC1	-30.2 ± 0.8  (addition)
F[C@H]1C=C[N-][C@@H]1C/C=C1/C=[NH+]C1	12.2 ± 2.3  (addition)
C=CC1(C2C=C(F)C=N2)CNC1	-30.8 ± 0.8  (addition)
C=C(C1=CNC1)[C@H]1N=CC[C@H]1F	-31.5 ± 0.8  (addition)

---

From CO[C@H]1CNC(N)=C1[C@@H](C)F
CC(F)C1=CCN=C1N.CO	2.2 ± 0.8  (loss of methanol)
C=O.C[C@@H](F)C1=CCN[C@@H]1N	20.9 ± 0.8  (loss of formaldehyde)
CO[C@H]1C[N-]C([NH3+])=C1[C@@H](C)F	45.2 ± 0.8  ([1,3] hydrogen shift)
CO[C@H]1CN=C(N)[C@H]1[C@@H](C)F	-10.5 ± 0.8  ([1,3] hydrogen shift)
CO/C(C)=C(/C(=N)N)C(C)F	-0.1 ± 0.8
C.COC1CNC(=N)/C1=C\F	17.5 ± 0.8  (loss of methane)

---

From C[C@H]1N=C(Cl)N(C=O)[C@H]1C
C=CC(C)/N=C(Cl)\N=C\O	27.7 ± 0.7
C=O.CC1=NC(Cl)=NC1C	31.9 ± 0.7  (loss of formaldehyde)
C=CC(C)N(C=O)C(=N)Cl	19.4 ± 0.7
CC/C(C)=N\C(Cl)=N\C=O	17.0 ± 0.7
CCC(C)/N=C(/Cl)N=C=O	7.1 ± 0.7

---

From CN(S)C1=CCC(Br)C1
C/N=C1\C[C@H](Br)C[C@@H]1S	-12.7 ± 0.6  ([1,3] shift of a group)
Br.CN(S)C1=CC=CC1	17.7 ± 0.6  (loss of hydrogen bromide)
Br.CN(S)C1=CCC=C1	17.6 ± 0.6  (loss of hydrogen bromide)
CN(S)C1(Br)CC=CC1	-0.8 ± 0.7
C/N=[SH]\C1=CCC(Br)C1	38.0 ± 0.6  ([1,2] shift of a group)